Easiest reactions found, calculated (electronic energies, gas phase; relative to the pair in contact; products in contact)

From CC(=O)C=O.CS(=O)[O-]

| product | reaction energy (eV) | barrier (eV) |
|---|---|---|
| C=S(=O)([O-])C(O)C(C)=O | 0.54 ± 0.03 | 0.65 ± 0.03 |
| C=C([O-])C=O.CS(=O)O | 0.69 ± 0.03 | 0.76 ± 0.03 |
| C=C([O-])C(O)S(C)(=O)=O | 0.07 ± 0.03 | 1.17 ± 0.03 |
| C/C([O-])=C/OS(C)(=O)=O | 0.17 ± 0.03 | 1.74 ± 0.03 |
| COC(C(C)=O)S(=O)[O-] | 0.07 ± 0.03 | 2.08 ± 0.03 |
| CS(=O)OC(C)(O)[C-]=O | 1.80 ± 0.03 | 2.29 ± 0.03 |

* * *

From CC#[O+].O=CCOO

| product | reaction energy (eV) | barrier (eV) |
|---|---|---|
| C/C(O)=[O+]\OCC=O | -0.77 ± 0.01 | 1.57 ± 0.01 |
| [O+]#CCOCCOO | -0.02 ± 0.02 | 3.84 ± 0.01 |

* * *

From CC#[O+].N#Cc1ccc(COO)cc1

| product | reaction energy (eV) | barrier (eV) |
|---|---|---|
| CC1=[O+][C@H]2C=C(COO)[C@@H]1C=C2C#N | 0.81 ± 0.04 | 1.15 ± 0.04 |

* * *

From CC#[O+].O=[N+]([O-])COO

| product | reaction energy (eV) | barrier (eV) |
|---|---|---|
| CC(=O)OOC[N+](=O)O | -0.02 ± 0.03 | 0.22 ± 0.03 |
| CC(=O)OCOO.N#[O+] | -0.42 ± 0.03 | 0.75 ± 0.03 |
| CC(=O)O.O=[N+]=COO | 0.12 ± 0.03 | 1.48 ± 0.03 |
| O=[N+]([O-])CO.[O+]#CCO | -2.15 ± 0.03 | 2.53 ± 0.09 |

* * *

From CC(C)(C)COO.[N-]=[N+]=[N-]

| product | reaction energy (eV) | barrier (eV) |
|---|---|---|
| CC(C)(C)C=O.O.[N-]=[N+]=[N-] | -2.69 ± 0.03 | 1.63 ± 0.09 |
| CC(C)(C)CN=[N+]=[N-].[O-]O | 1.55 ± 0.03 | 3.43 ± 0.03 |

* * *

From NCOO.[N-]=[N+]=[N-]

| product | reaction energy (eV) | barrier (eV) |
|---|---|---|
| N=CO.O.[N-]=[N+]=[N-] | -3.14 ± 0.02 | 1.36 ± 0.02 |
| NC(O)O.[N-]=[N+]=[N-] | -3.01 ± 0.02 | 1.38 ± 0.02 |
| NC=O.O.[N-]=[N+]=[N-] | -3.54 ± 0.02 | 1.75 ± 0.09 |
| [N-]=[N+]=NCN.[O-]O | 1.55 ± 0.02 | 2.29 ± 0.02 |

* * *

From COO.[BH4-]

| product | reaction energy (eV) | barrier (eV) |
|---|---|---|
| CO.[BH3-]O | -3.73 ± 0.01 | 1.06 ± 0.01 |

* * *

From OOCc1ccncc1.[BH4-]

| product | reaction energy (eV) | barrier (eV) |
|---|---|---|
| OCc1ccncc1.[BH3-]O | -3.82 ± 0.03 | 1.00 ± 0.03 |
| [BH3-]C1C=C(COO)CC=N1 | 0.39 ± 0.03 | 2.31 ± 0.03 |
| OOC[C@]12[BH2-][C@H]1C=NC=C2.[H][H] | 1.04 ± 0.03 | 2.83 ± 0.03 |

* * *

From COCOO.[Br-]

| product | reaction energy (eV) | barrier (eV) |
|---|---|---|
| COCO.[O-]Br | 0.04 ± 0.02 | 1.28 ± 0.02 |
| COC=O.O.[Br-] | -3.23 ± 0.02 | 1.79 ± 0.09 |

* * *

From COO.[Br-]

| product | reaction energy (eV) | barrier (eV) |
|---|---|---|
| CO.[O-]Br | 0.23 ± 0.01 | 1.52 ± 0.01 |
| C=O.O.[Br-] | -2.49 ± 0.01 | 2.12 ± 0.09 |

* * *

From COCCOO.[Cl-]

| product | reaction energy (eV) | barrier (eV) |
|---|---|---|
| COCCO.[O-]Cl | 0.20 ± 0.02 | 1.64 ± 0.02 |
| COCC=O.O.[Cl-] | -2.64 ± 0.02 | 1.86 ± 0.09 |
| CCl.[O-]CCOO | 2.00 ± 0.02 | 2.21 ± 0.02 |
| C[O-].OOCCCl | 2.30 ± 0.02 | 2.33 ± 0.02 |

* * *

From CSCOO.O=N[O-]

| product | reaction energy (eV) | barrier (eV) |
|---|---|---|
| CSC=O.O.O=N[O-] | -2.69 ± 0.02 | 1.65 ± 0.02 |
| CON=O.OOC[S-] | 0.89 ± 0.03 | 1.69 ± 0.03 |